Easiest reactions found, calculated (gas phase, no zero-point energy; products apart; ±3 kJ/mol)

Reactant: CCOC(F)(Br)C1CC1
Product: CCBr.O=C(F)C1CC1
Barrier: 228 kJ/mol
Reaction energy: -29 kJ/mol

Reactant: CCOC(F)(Br)C1CC1
Product: CCOC(Br)=C1CC1.F
Barrier: 268 kJ/mol
Reaction energy: +136 kJ/mol

Reactant: CCOC(F)(Br)C1CC1
Product: C=CCC(F)(Br)OCC
Barrier: 303 kJ/mol
Reaction energy: -22 kJ/mol

Reactant: CCOC(F)(Br)C1CC1
Product: CCO/C(Br)=C\CCF
Barrier: 357 kJ/mol
Reaction energy: +15 kJ/mol

Reactant: CCOC(F)(Br)C1CC1
Product: CCO.FC(Br)=C1CC1
Barrier: 366 kJ/mol
Reaction energy: +175 kJ/mol